Loss of ethylene, calculated (gas phase, electronic energies; products apart; closed-shell steps only)

barrier, reaction energy in kJ/mol
C=C=C=C(CC)CF>>C=C.C=CC#CCF  223 ± 2  +91 ± 2
C=C(C)N(C=O)CC>>C=C.CC(C)=NC=O  275 ± 2  +113 ± 2
C=C=CB(NCC)OCC>>C=C.C=C=CB(N)OCC  359 ± 3  +73 ± 3
C=C(NCC)OC>>C=C.C=C(N)OC  335 ± 2  +88 ± 2
C/C=C(/CBr)C(O)CC>>C=C.CC/C(=C/O)CBr  245 ± 3  +104 ± 3
CCSC(=S)C(C)ONC>>C=C.CNOC(C)C(=S)S  214 ± 3  +122 ± 3
C/C=C(/[SiH3])C(=S)CC>>C=C.CCC([SiH3])=C=S  258 ± 2  +110 ± 2
C/C=C/C(CC)OCC>>C/C=C/C(O)CC.C=C  309 ± 2  +77 ± 2
CCC(Cl)(/C=C\Br)CC>>C=C.CC/C(Cl)=C/CBr  270 ± 3  +93 ± 3
CCC(Cl)(BO)C(O)=C=NC>>C/N=C\C(O)=C(/Cl)BO.C=C  235 ± 3  +53 ± 3
CCOC(=N)N(C)N>>C=C.CN(N)C(N)=O  195 ± 2  0 ± 2
COCC[SiH](C[SiH3])CS>>C=C.CO[SiH](C[SiH3])CS  164 ± 3  -27 ± 3